Computed reactions and their energies (gas phase, no zero-point energy; products apart; from a machine-learned potential, ±0.6 kcal/mol)

reactant: C#CN(Cl)C(=C)CCCl
product: C=C(CCCl)N=C=CCl
reaction energy: -38.0 kcal/mol

reactant: C#CN(Cl)C(=C)CCCl
product: C#C/N=C(\CCl)CCCl
reaction energy: -35.0 kcal/mol

reactant: C#CN(Cl)C(=C)CCCl
product: ClCCC1=[N+](Cl)[C-]=CC1
reaction energy: 8.2 kcal/mol

reactant: C#CN(Cl)C(=C)CCCl
product: C=C1C(CCl)C[C]N1Cl
reaction energy: -9.7 kcal/mol

reactant: C#CN(Cl)C(=C)CCCl
product: C#CCCCl.C=C=NCl
reaction energy: 16.4 kcal/mol

reactant: CC(C)(Cl)/C=C1\O[C@@H](N)[C@@H]1F
product: CC(C)(Cl)/C=C(\O)C(F)C=N
reaction energy: -6.3 kcal/mol

reactant: CC(C)(Cl)/C=C1\O[C@@H](N)[C@@H]1F
product: CC(C)(Cl)CC(=O)C(F)C=N
reaction energy: -14.4 kcal/mol

reactant: CC(C)(Cl)/C=C1\O[C@@H](N)[C@@H]1F
product: CC(C)(Cl)/C=C/C(F)C(N)=O
reaction energy: -32.1 kcal/mol

reactant: C=CC[SiH2]C(=O)CCC
product: CC/C=C1\OC(C)C[SiH2]1
reaction energy: -5.5 kcal/mol

reactant: C=CC[SiH2]C(=O)CCC
product: CC/C=C1\OCCC[SiH2]1
reaction energy: -2.9 kcal/mol

reactant: C=CC[SiH2]C(=O)CCC
product: C=CC/[SiH]=C(/O)CCC
reaction energy: 29.8 kcal/mol

reactant: C=CC[SiH2]C(=O)CCC
product: C=C.C=CC[SiH2]C(=C)O
reaction energy: 31.7 kcal/mol

reactant: C=CC[SiH2]C(=O)CCC
product: C=CC[SiH2]/C(O)=C\CC
reaction energy: 7.1 kcal/mol

reactant: NCN1CC12CC2=O
product: C=C1CN(CN)C1=O
reaction energy: -51.2 kcal/mol

reactant: NCN1CC12CC2=O
product: O[C@@]12C[C@@]13CN3CN2
reaction energy: -2.3 kcal/mol

reactant: NCN1CC12CC2=O
product: C=C1CN1CN.[C-]#[O+]
reaction energy: -16.9 kcal/mol

reactant: NCN1CC12CC2=O
product: CC12CN1CNC2=O
reaction energy: -63.2 kcal/mol

reactant: NCN1CC12CC2=O
product: N/C=N/CC1=C(O)C1
reaction energy: -10.2 kcal/mol

reactant: NCN1CC12CC2=O
product: C=NCC1(N)CC1=O
reaction energy: -17.2 kcal/mol

reactant: NCN1CC12CC2=O
product: NCNCC1=CC1=O
reaction energy: -14.6 kcal/mol